Calculated reactions (electronic energies, gas phase; from a machine-learned potential)

O=[N+:4]([C@@H:1]1[O:2][C@H:3]1Br)[O-:5] → O=[N:4][O:5][CH:3](Br)[CH:1]=[O:2] (rearrangement): broken C1–N4, O2–C3; formed C3–O5; reaction energy -88 ± 2 kJ/mol; barrier 184 ± 2 kJ/mol

O=[N+:4]([O-])[C@@H:1]1[O:2][C@H:3]1Br → O=[N+:4]([O-])[CH:3](Br)[CH:1]=[O:2] (rearrangement): broken C1–N4, O2–C3; formed C3–N4; reaction energy -68 ± 2 kJ/mol; barrier 211 ± 9 kJ/mol

O=[N+]([O-])[C@@H:1]1O[C@H:2]1Br → [O-][N+]([O-])=[CH:1]/[O+]=[CH:2]\Br (ring opening): broken C1–C2; reaction energy +163 ± 2 kJ/mol; barrier 241 ± 9 kJ/mol

O=[N+:2]([C@@H:1]1O[C@H]1Br)[O-:3] → O=[N:2][O:3][C@@H:1]1O[C@H]1Br ([1,2] shift of a group): broken C1–N2; formed C1–O3; reaction energy -18 ± 2 kJ/mol; barrier 252 ± 2 kJ/mol

O=[N+]([C@@H:1]1O[C@H]1Br)[O-:2] → [O-]/[N+](=[C:1]1\OC1Br)[OH:2] ([1,3] hydrogen shift): broken C1–H3; formed O2–H3; reaction energy +141 ± 2 kJ/mol; barrier 263 ± 2 kJ/mol